Lowest calculated barriers found (electronic energies, gas phase; relative to separate molecules; products apart, ions in contact; closed-shell steps only)

product, barrier, reaction energy (kcal/mol)

**CO[C@H]1CCC=C[C@H]1CC(C)=O**
CC(=O)CC1C=CCC=C1.CO	74.7 ± 0.5	16.4 ± 0.5  (loss of methanol)

---

**C1=CC(c2cccs2)CCC1**
S=CCC#CC1C=CCCC1	112.9 ± 0.8	52.4 ± 0.8
C1=C[C@H]2C[C@@H](C1)[C@@H]1C=C[C@@H]2S1	140.0 ± 0.8	130.3 ± 0.8

---

**C[OH+][BH-](C)C**
C.CBOC	27.7 ± 0.3	-26.2 ± 0.3  (loss of methane)
C.CB(C)O	61.1 ± 0.5	-49.4 ± 0.4  (loss of methane)

---

**FC(F)CBr.[CH2-][S+](C)C**
C[S+](C)CCC(F)F.[Br-]	23.3 ± 0.8	-40.7 ± 0.7  (substitution at carbon)

---

**C=CO[C@H]1CC=C(C)[C@H]1O**
CC1=CC=CC1O.CC=O	46.0 ± 0.4	8.6 ± 0.4  (loss of acetaldehyde)
CC1=CC[C@@H]2O[C@@H](C)O[C@H]12	50.8 ± 0.4	-18.2 ± 0.4
CC1=CC[C@@H]2O[C@H](C)O[C@H]12	51.7 ± 0.4	-17.6 ± 0.4
C=COC1C=CC(C)=C1.O	69.3 ± 0.4	15.4 ± 0.4  (loss of water)
C=CO.CC1=CC=CC1O	72.9 ± 0.4	17.8 ± 0.4

---

**CP(Br)OCN.OC1(F)CON1**
CP(Br)OCN.NOCC(=O)F	8.3 ± 0.8	-20.2 ± 0.8